Addition: 10 computed examples (gas phase, electronic energies; relative to the pair in contact; closed-shell steps only; ±0.7 kcal/mol)

barrier, reaction energy in kcal/mol
- C=CCN=C=[N-].O → N#CNC[CH-]CO: 36, 34
- [N-]=[N+]=NC(=O)CC(F)F.[O-]O → [N-]=[N+]=NC([O-])(CC(F)F)OO: 6, -26
- C=C[O-].CC(=O)OCC(=O)N=[N+]=[N-] → CC(=O)OC/C([O-])=N/N=N\C=C/O: 66, -21
- COCCC(=O)N=[N+]=[N-].O=[N+]=O → COCC(/C(O)=N/[N+]#N)[N+](=O)[O-]: 71, -37
- [C-]#N.[N-]=[N+]=NC(=O)CC1CO1 → N#CO/C(CC1CO1)=N\N=[N-]: 62, 44
- CC(=O)N=[N+]=[N-].C[C+](C)C → CC(=O)N=[N+]=NC(C)(C)C: 7, 2
- [C-]#N.[N-]=[N+]=NC(=O)CBr → N#CC([O-])(CBr)N=[N+]=[N-]: 2, -7
- C=C[O-].[N-]=[N+]=NC(=O)Cc1ccc(F)cc1 → O=CC/N=N\N=C(/[O-])Cc1ccc(F)cc1: 5, -24
- CC(=O)N=[N+]=[N-].O=[N+]=O → CC(=O)N([N+]#N)[N+](=O)[O-]: 1, -1
- CC(=O)N=[N+]=[N-].[BH4-] → [BH3-]N(N=N)C(C)=O: 14, -41